Calculated barriers (gas phase, electronic energies; relative to separate molecules; closed-shell steps only)

# CCON(C)S/N=C\S
1. C=NOCC.S=NCS; barrier 49.3 ± 0.6 kcal/mol

# OC/C(Br)=N\P
1. BrC1=NPOC1.[H][H]; barrier 58.0 ± 0.4 kcal/mol

# C[C@]1(O)[C@H](NO)C[C@H]1O
1. CC(O)(O)C(O)CC=N; barrier 60.1 ± 2.1 kcal/mol
2. CC(=O)C(O)CCNO; barrier 74.8 ± 0.6 kcal/mol
3. C[C@@H](NO)[C@](C)(O)C=O; barrier 75.6 ± 0.6 kcal/mol

# C[C@H](O)O[C@@](P)(C=O)ON
1. C[C@@H]1O[C@H](O)[C@@](P)(ON)O1; barrier 38.5 ± 0.7 kcal/mol
2. CC=O.NOC(O)(P)C=O; barrier 45.8 ± 0.7 kcal/mol
3. CC(=O)O.NO/C(P)=C/O; barrier 58.7 ± 0.7 kcal/mol
4. C=COC(P)(C=O)ON.O; barrier 76.4 ± 0.7 kcal/mol

# CCC(N)(Cl)C(S)=C=N
1. CC/C(N)=C(\S)C#N.Cl; barrier 14.4 ± 0.6 kcal/mol
2. CCC(N)(Cl)C(=S)C=N; barrier 61.4 ± 2.1 kcal/mol
3. CC[C@](N)(Cl)[C@@]1(S)C=N1; barrier 67.8 ± 0.6 kcal/mol
4. CC[C@](N)(Cl)[C@]1(S)C=N1; barrier 69.4 ± 0.6 kcal/mol
5. CCC1(Cl)NC(N)=C1S; barrier 73.7 ± 0.7 kcal/mol
6. CCC(=N)C(S)C(=N)Cl; barrier 78.2 ± 0.6 kcal/mol

# CCC(=N)S.N=C(CO)CO
1. CC.N=C(CO)COC(=N)S; barrier 97.8 ± 0.8 kcal/mol

# C=C1CC(=NC)C1
1. C=N[C@@]12C[C@@]1(C)C2; barrier 50.2 ± 0.6 kcal/mol
2. C=C1C=C(NC)C1; barrier 79.0 ± 0.5 kcal/mol

# CC1C=C(SCO)CO1
1. C=O.CC1CC(=S)CO1; barrier 35.3 ± 0.6 kcal/mol
2. C=O.CC1C=C(S)CO1; barrier 53.4 ± 0.6 kcal/mol
3. C/C=C\C(C=O)SCO; barrier 67.9 ± 0.7 kcal/mol
4. C=C(CC(C)=O)SCO; barrier 72.5 ± 0.7 kcal/mol
5. C[C@H]1O[C@@H]2[C@H](SCO)[C@@H]21; barrier 83.3 ± 0.6 kcal/mol

# CCC(CB(O)CO)NC
1. CCC(C)NC.O=BCO; barrier 71.5 ± 0.7 kcal/mol
2. CCC(CB=O)NC.CO; barrier 92.8 ± 0.7 kcal/mol
3. C/N=C/CB(O)CO.CC; barrier 99.9 ± 0.7 kcal/mol
4. CC1CC[B-](O)(CO)[NH+]1C; barrier 107.7 ± 0.8 kcal/mol

# C1COC23O[S+]2[C-]3O1.CCC1=C2[CH-][NH+]21
1. CCC1(C2COC34O[S+]3[C-]4O2)[C-]2C[NH+]21; barrier 21.4 ± 1.0 kcal/mol

# CC1=CC(C)CCO1
1. C/C=C\C(C)=O.C=C; barrier 56.8 ± 0.3 kcal/mol
2. C=CC(C)CC(C)=O; barrier 71.0 ± 0.3 kcal/mol
3. C=CC(C)/C=C(/C)O; barrier 80.2 ± 0.3 kcal/mol
4. C=C=CC(C)CCO; barrier 83.7 ± 0.3 kcal/mol
5. C/C=C/C(C)CC=O; barrier 102.3 ± 0.3 kcal/mol

# C/C=C(/C)N=S.NOC(=O)CO
1. CC1=NSO[C@](CO)(ON)[C@@H]1C; barrier 32.5 ± 2.2 kcal/mol
2. CC/C(C)=N\SOCC(=O)ON; barrier 39.7 ± 2.2 kcal/mol
3. C=C[C@](C)(N=S)O[C@@H](CO)ON; barrier 59.8 ± 2.2 kcal/mol